Isomers, calculated energies in kJ/mol (gas phase, no zero-point energy; best shapes found; machine-learned potential)

isomer,energy
C=C=NC(=C)C(=C)C=C,0
C=C=NC(=C)C1=CCC1,22 ± 3
C=C=N/C(C)=C1\C=CC1,27 ± 3
C1#[N+][C-](C2=CCC2)CC1,169 ± 9